Easiest reactions found, calculated (gas phase, electronic energies; products apart; closed-shell steps only; ±2 kJ/mol)

# C=C[C@@H](C)[C@@H](C)OC#COC

| product | barrier (kJ/mol) | reaction energy (kJ/mol) | kind |
|---|---|---|---|
| C=C/C(C)=C\C.COC=C=O | 133 | -67 |  |
| C=CC(C)C=C.COC=C=O | 140 | -38 |  |
| COC#COC(C)C1(C)CC1 | 309 | 19 |  |
| COC#CO[C@@H]1CCC[C@H]1C | 439 | -66 |  |

* * *

# OP1COCO1

| product | barrier (kJ/mol) | reaction energy (kJ/mol) | kind |
|---|---|---|---|
| O=PCOCO | 172 | 124 |  |
| C=O.C=[P+]([O-])O | 216 | 112 | retro-[3+2] cycloaddition |
| C=O.OP1CO1 | 271 | 158 | loss of formaldehyde |
| O=COCPO | 288 | 57 |  |
| C1=POCO1.O | 306 | 162 | loss of water |
| OCO/C=P\O | 343 | 136 |  |
| OC1OCOP1 | 365 | 112 |  |

* * *

# NNC(O)(CS)CCl

| product | barrier (kJ/mol) | reaction energy (kJ/mol) | kind |
|---|---|---|---|
| NN.O=C(CS)CCl | 172 | 70 |  |
| N/N=C(/CS)CCl.O | 226 | 25 | loss of water |
| N/N=C(\CS)CCl.O | 242 | 27 | loss of water |
| CS.NNC(=O)CCl | 316 | -1 | loss of methanethiol |

* * *

# CCN/C(C)=C(/C)Br

| product | barrier (kJ/mol) | reaction energy (kJ/mol) | kind |
|---|---|---|---|
| C/C=C(\C)NC(C)Br | 222 | -21 |  |
| C=C.CC(=N)C(C)Br | 239 | 72 | loss of ethylene |
| Br.C=C=C(C)NCC | 248 | 146 | loss of hydrogen bromide |
| C/C(N)=C(\C)Br.C=C | 333 | 80 | loss of ethylene |

* * *

# C=C(C)C1(BC=O)CC1

| product | barrier (kJ/mol) | reaction energy (kJ/mol) | kind |
|---|---|---|---|
| CC1(C)B(C=O)C12CC2 | 133 | 78 |  |

* * *

# N/C=C\[C@@H]1[C@@H](N)C12CC2

| product | barrier (kJ/mol) | reaction energy (kJ/mol) | kind |
|---|---|---|---|
| N=CC1(/C=C/CN)CC1 | 226 | -61 |  |